Computed activation energies (gas phase, no zero-point energy; closed-shell steps only; machine-learned potential, ±0.7 kcal/mol)

{"reactant": "CC(=N)/C=C\\C(C)(C)C", "reactions_kcal_mol": [{"product": "C.CC(C)(C)/C=C\\C#N", "barrier": 98.1, "type": "loss of methane"}]}